Calculated reactions (gas phase, electronic energies; closed-shell steps only; machine-learned potential)

reactant: NOC[CH:3](C#[N:4])[NH:2][CH3:1]
product: NOC[CH:3]=C=[NH:4].[CH2:1]=[NH:2]
bonds: broken C1-H5, N2-C3; formed N4-H5
barrier: 67.7 ± 0.6 kcal/mol


reactant: CO[CH2:4][C:3](=O)[O:2]C(CC1CCC1)=[O:1]
product: C1CC(CC([OH:1])=[O:2])C1.CO[CH:4]=[C:3]=O
bonds: broken O2-C3, C4-H5; formed O1-H5
barrier: 41.3 ± 0.5 kcal/mol

reactant: COCC(=O)[O:3][C:2](=O)[CH2:1]C1CCC1
product: COCC(=O)[O:3][CH2:1]C1CCC1.[O+]#[C-:2]
bonds: broken C1-C2, C2-O3; formed C1-O3
barrier: 87.1 ± 0.6 kcal/mol


reactant: CC[CH2:1][C:2](=O)[O:3]C(CO)=[O:4]
product: CC[CH:1]=[C:2]=O.OCC(=[O:3])[OH:4]
bonds: broken C1-H5, C2-O3; formed O4-H5
barrier: 39.3 ± 0.4 kcal/mol

reactant: CCC[C:1](OC(=O)C[OH:3])=[O:2]
product: CCC[C:1]1([OH:2])OC(=O)C[O:3]1
bonds: broken O3-H4; formed C1-O3, O2-H4
barrier: 40.9 ± 0.4 kcal/mol

reactant: CCCC(=[O:1])[O:2][C:3](=O)[CH2:4]O
product: CCCC([OH:1])=[O:2].O=[C:3]=[CH:4]O
bonds: broken O2-C3, C4-H5; formed O1-H5
barrier: 44.5 ± 0.4 kcal/mol


reactant: O=[N:1][P:2]1C=[C:3](F)CC1
product: O=[N:1][C:3]1(F)C=[P:2]CC1
bonds: broken N1-P2; formed N1-C3
barrier: 21.6 ± 2.1 kcal/mol

reactant: FC1=[CH:3]P([N:2]=[O:1])C[CH2:4]1
product: FC1=[CH:4]CP2[N:2]([OH:1])[CH:3]12
bonds: broken C4-H5; formed O1-H5, N2-C3
barrier: 34.1 ± 2.1 kcal/mol

reactant: O=[N:1][P:2]1C=C(F)[CH2:3]C1
product: FC1=[CH:3]C[P:2]=C1.O=[NH:1]
bonds: broken N1-P2, C3-H4; formed N1-H4
barrier: 43.5 ± 2.1 kcal/mol

reactant: O=[N:1][P:2]1C=C(F)C[CH2:3]1
product: O=[N:1][CH:3]1CC(F)=C[PH:2]1
bonds: broken N1-P2, C3-H4; formed N1-C3, P2-H4
barrier: 62.7 ± 2.1 kcal/mol

reactant: O=N[P:1]1C=C(F)[CH2:2][CH2:3]1
product: O=N/[P:1]=C/C(F)=[CH:2]\[CH3:3]
bonds: broken P1-C3, C2-H4; formed C3-H4
barrier: 81.2 ± 2.1 kcal/mol